Isomers, calculated energies in kcal/mol (gas phase, electronic energies; best shapes found; machine-learned potential, ±0.6 kcal/mol)

isomer,energy
C=C1PSCCC1C,0.0
CC1=C(CP)SCC1,10.6
CC1CCSCC1=P,12.9
C[C@@H]1CCS[C@]12CP2,13.8
CC(CCS)C1=CP1,44.8

isomer,energy
CC[C@@H](C#N)[C@](N)(F)S,0.0
CC/C(C(=N)S)=C(/N)F,8.4
CCC(=C=N)C(N)(F)S,25.9
CCC(=C=N)C([NH3+])(F)[S-],46.4